Isomers by computed energy, kcal/mol (electronic energies, gas phase; best shapes found; machine-learned potential, ±0.7 kcal/mol)

N=CC(O)ON=O < O=[N+]([O-])N/C=C\O < [O-]/[N+](O)=N\C=C/O < N=[N+]([O-])O/C=C\O
0.0, 17.8, 21.7, 32.8

---

C[C@]1([C@@H](N)O)OC=C1C#N < CC(=C=C=N)C(N)OC=O < CC1=C(C=N)C(OC=N)O1 < C[C@]12OC=C1C(=N)O[C@@H]2N < CC(=O)C(N)OC=C=C=N < C[C@@]12O[C@@H](O[C@@H]1N)C2=C=N < C[C@@]12O[C@@H](O[C@@H]1N)[C@]21C=N1
0.0, 8.8, 12.9, 13.5, 21.4, 27.0, 39.2